Lowest calculated barriers found (gas phase, electronic energies; products apart; ±0.7 kcal/mol)

reaction, barrier, reaction energy (kcal/mol)
CCOCC(=O)SC(O)S >> CCOCC(O)=S.O=CS  21.1  11.9
CCOCC(=O)SC(O)S >> CCOCC(O)=S.OC=S  23.4  12.9
CCOCC(=O)SC(O)S >> CCOCC(=O)S.OC=S  43.4  10.0
CCOCC(=O)SC(O)S >> CCOCC(=O)SC=O.S  48.5  10.3
CCOCC(=O)SC(O)S >> CCOCC(=O)O.S=CS  52.4  5.1
C=C1O[C@](C)(F)C2=C[C@@H]2C1=C >> C=C1C(=O)C[C@H]2/C(=C(/C)F)[C@@H]12  31.9  -36.0